Calculated reactions (gas phase, no zero-point energy; closed-shell steps only)

reaction, barrier (kcal/mol)
CC1(O)CCCC1>>C=C1CCCC1.O,67.7 ± 0.3
CC1(O)CCCC1>>CCCCC(C)=O,81.4 ± 0.3
CC1(O)CCCC1>>C.O=C1CCCC1,87.6 ± 0.4
CC1(O)CCCC1>>C[C@H]1CCC[C@H]1O,96.0 ± 0.3
CC1(O)CCCC1>>CC1=CCCC1.O,107.0 ± 0.3
CC1(O)CCCC1>>C=C(O)CCCC,108.7 ± 0.3
C[C@H](S)[C@@H](CCBr)/C(F)=N/N>>CC=S.NN/C(F)=C/CCBr,43.5 ± 0.8
C[C@H](S)[C@@H](CCBr)/C(F)=N/N>>CC=S.NN/C(F)=C\CCBr,46.3 ± 0.8
C[C@H](S)[C@@H](CCBr)/C(F)=N/N>>C[C@H](S)[C@H](C#[N+][NH-])CCBr.F,48.7 ± 0.8
C[C@H](S)[C@@H](CCBr)/C(F)=N/N>>C/C=C(CCBr)\C(F)=N\N.S,72.3 ± 0.8
C[C@H](S)[C@@H](CCBr)/C(F)=N/N>>C[C@@H]1SN(N)[C@H](F)[C@@H]1CCBr,83.1 ± 0.8
N=C[C@H](CBr)[C@@H]1C[C@@H]1O>>N[C@@H]1O[C@H]2C[C@H]2[C@H]1CBr,47.6 ± 0.6
N=C[C@H](CBr)[C@@H]1C[C@@H]1O>>Br.C=C(C=N)[C@@H]1C[C@@H]1O,56.9 ± 0.6
N=C[C@H](CBr)[C@@H]1C[C@@H]1O>>C=N.O=CC/C=C\CBr,70.2 ± 0.6
N=C[C@H](CBr)[C@@H]1C[C@@H]1O>>C[C@H](C=O)[C@H](C=N)CBr,73.6 ± 0.7
N=C[C@H](CBr)[C@@H]1C[C@@H]1O>>N=CC(CBr)C1C=C1.O,74.0 ± 0.6